Computed reactions, easiest found (electronic energies, gas phase; relative to the pair in contact; products in contact; from a machine-learned potential, ±4 kJ/mol)

**C=C/C=C\c1ccc([N+](=O)[O-])cc1.[BH4-]**
1. B.C/C=C/C=C1C=CC(=[N+]([O-])[O-])C=C1; barrier 69 kJ/mol, ΔE 11 kJ/mol